Isomers, calculated energies in kJ/mol (gas phase, electronic energies; best shapes found; ±2 kJ/mol)

C/C=C(\Cl)C=C(C)C  0
CC(C)=CC1(Cl)CC1  46
CCC(Cl)=C=C(C)C  57
CCC1=C(Cl)C1(C)C  139

CCc1ccc(N)[nH]1  0
CCC1=CCC(N)=N1  14
CCC1=NC(N)C=C1  54
CCC1=CC(N)C=N1  84
CCC(=N)/C=C\C=N  114